Computed reactions, easiest found (gas phase, no zero-point energy; products apart)

Reactant: O[C@H]1C[C@H]2O[C@@]2(O)/C1=C\F
Product: O=C1/C(=C\F)[C@@H](O)C[C@H]1O
Barrier: 35.0 ± 0.7 kcal/mol
Reaction energy: -16.8 ± 0.7 kcal/mol

Reactant: O[C@H]1C[C@H]2O[C@@]2(O)/C1=C\F
Product: OC1C=CC(O)(O)/C1=C\F
Barrier: 67.0 ± 0.7 kcal/mol
Reaction energy: -10.1 ± 0.7 kcal/mol

Reactant: O[C@H]1C[C@H]2O[C@@]2(O)/C1=C\F
Product: O.O[C@@]12O[C@@H]1C=C/C2=C/F
Barrier: 70.5 ± 0.7 kcal/mol
Reaction energy: 15.2 ± 0.7 kcal/mol

Reactant: O[C@H]1C[C@H]2O[C@@]2(O)/C1=C\F
Product: OC1=C(CF)C(O)C=CO1
Barrier: 79.7 ± 0.7 kcal/mol
Reaction energy: -13.8 ± 0.7 kcal/mol

Reactant: O[C@H]1C[C@H]2O[C@@]2(O)/C1=C\F
Product: O[C@@]12O[C@@H]1C[C@@H]1O[C@@]12CF
Barrier: 82.9 ± 0.8 kcal/mol
Reaction energy: 15.8 ± 0.7 kcal/mol

Reactant: O[C@H]1C[C@H]2O[C@@]2(O)/C1=C\F
Product: O=C1O[C@@H]1C[C@H](O)/C=C/F
Barrier: 85.4 ± 0.8 kcal/mol
Reaction energy: 7.1 ± 0.7 kcal/mol

Reactant: O[C@H]1C[C@H]2O[C@@]2(O)/C1=C\F
Product: C[C@H]1O[C@@]1(O)/C(C=O)=C\F
Barrier: 90.7 ± 0.7 kcal/mol
Reaction energy: 8.1 ± 0.7 kcal/mol


Reactant: O=C/C=C\CO
Product: O/C=C\C=C\O
Barrier: 31.4 ± 0.2 kcal/mol
Reaction energy: 1.8 ± 0.3 kcal/mol

Reactant: O=C/C=C\CO
Product: O/C=C\C1CO1
Barrier: 34.3 ± 0.3 kcal/mol
Reaction energy: 15.1 ± 0.2 kcal/mol

Reactant: O=C/C=C\CO
Product: OC1C=CCO1
Barrier: 39.0 ± 0.3 kcal/mol
Reaction energy: -5.7 ± 0.2 kcal/mol

Reactant: O=C/C=C\CO
Product: OCC1C=CO1
Barrier: 51.2 ± 0.2 kcal/mol
Reaction energy: 23.0 ± 0.2 kcal/mol

Reactant: O=C/C=C\CO
Product: OC1CC=CO1
Barrier: 53.6 ± 0.3 kcal/mol
Reaction energy: -9.2 ± 0.2 kcal/mol

Reactant: O=C/C=C\CO
Product: O=CCC1CO1
Barrier: 66.6 ± 0.2 kcal/mol
Reaction energy: 12.0 ± 0.2 kcal/mol

Reactant: O=C/C=C\CO
Product: OC=C=CCO
Barrier: 71.8 ± 0.2 kcal/mol
Reaction energy: 22.8 ± 0.2 kcal/mol

Reactant: O=C/C=C\CO
Product: C=CC=O.C=O
Barrier: 98.0 ± 0.2 kcal/mol
Reaction energy: 18.5 ± 0.2 kcal/mol